CC(=N)C#N with 8 partners: lowest calculated barriers found (gas phase, electronic energies; relative to separate molecules; ±0.5 kcal/mol)

| partner | products | barrier (kcal/mol) | reaction energy (kcal/mol) |
|---|---|---|---|
| formonitrile oxide | CC(=N)c1ncno1 | 13.4 | -55.9 |
| ozone | CC(=N)C1=NOOO1 | 18.8 | -20.4 |
| phenol | CC(=N)C(=N)C1C=CC=CC1=O | 30.8 | 7.7 |
| hydrogen cyanide | C=C(C#N)NC=N | 35.2 | -11.3 |
| hydrogen fluoride | CC(N)(F)C#N | 37.0 | -12.3 |
| N,N-dimethylvinylamine | C/C(C#N)=N\C(C)N(C)C | 39.1 | -16.9 |
| ammonia | CC(N)(N)C#N | 45.1 | -12.8 |
| phosphine | CC(=N)C(=N)P | 51.9 | -8.6 |